Lowest calculated barriers found (gas phase, electronic energies; products apart; from a machine-learned potential, ±0.5 kcal/mol)

O=C(Cl)C1=C(Br)N1
→ N=C(Br)C(Cl)=C=O: reaction energy -49.4 kcal/mol   activation energy 10.1 kcal/mol
→ Cl.O=C=C1N=C1Br: reaction energy 12.6 kcal/mol   activation energy 25.9 kcal/mol  (loss of hydrogen chloride)